Loss of methylamine, calculated (electronic energies, gas phase; products apart; closed-shell steps only; ±0.6 kcal/mol)

barrier, reaction energy in kcal/mol
- C=C(C)B(C)CN → C=BC(=C)C.CN: 68, 47
- CN[C@](O)([C@H](C)Br)[C@@H](C)Cl → CN.C[C@H](Br)C(=O)[C@@H](C)Cl: 40, 12
- CNC(O)C(C(C)=O)=C(C)C → CC(=O)C(C=O)=C(C)C.CN: 35, 13
- CN[C@@H](O)[C@@H](C)S → CC(S)C=O.CN: 39, 16